Computed reactions, easiest found (gas phase, no zero-point energy; products apart; closed-shell steps only)

reaction, reaction energy, barrier (kcal/mol)
C[C@H](C#N)[C@@H](C)[SiH3] >> C=C[SiH3].CC=C=N  +50.5 ± 0.5  67.6 ± 0.5
C[C@H](C#N)[C@@H](C)[SiH3] >> C[C@@H]1/C(=N/[SiH3])[C@@H]1C  +26.0 ± 0.5  73.4 ± 0.5
C[C@H](C#N)[C@@H](C)[SiH3] >> C[C@@H]1C=N[SiH2][C@@H]1C  -11.5 ± 0.5  78.4 ± 0.5
C[C@H](C#N)[C@@H](C)[SiH3] >> CC=C=N.CC=[SiH2]  +68.3 ± 0.5  83.3 ± 0.5
C[C@H](C#N)[C@@H](C)[SiH3] >> C[C@@H]1[C]NC[C@H]1[SiH3]  +37.9 ± 0.5  86.8 ± 0.5
C[C@H](C#N)[C@@H](C)[SiH3] >> C[C@@H]1C(=N)C[C@H]1[SiH3]  +19.8 ± 0.5  101.6 ± 0.5
C[C@@H]1[C@@H](CF)[C@]1(N)[SiH3] >> CCC(CF)C(=N)[SiH3]  -8.3 ± 0.6  56.8 ± 0.6
C[C@@H]1[C@@H](CF)[C@]1(N)[SiH3] >> CC(CCF)C(N)=[SiH2]  +11.8 ± 0.6  59.9 ± 2.1
C[C@@H]1[C@@H](CF)[C@]1(N)[SiH3] >> C/C(CCF)=C(\N)[SiH3]  -9.5 ± 0.6  67.0 ± 0.6
C[C@@H]1[C@@H](CF)[C@]1(N)[SiH3] >> C[C-]1[C@@H](CF)[C@]1([NH3+])[SiH3]  +65.5 ± 0.6  68.0 ± 0.6
C[C@@H]1[C@@H](CF)[C@]1(N)[SiH3] >> CC/C(CF)=C(/N)[SiH3]  -8.9 ± 0.6  68.5 ± 0.6
C[C@@H]1[C@@H](CF)[C@]1(N)[SiH3] >> C=C1[C@@H](C)[C@@]1(N)[SiH3].F  +23.8 ± 0.6  72.0 ± 0.6
C[C@@H]1CO[C@]1(C)ON >> C/C=C(/C)ON.C=O  +19.9 ± 0.6  50.8 ± 0.6
C[C@@H]1CO[C@]1(C)ON >> C=CC.CC(=O)ON  -7.9 ± 0.6  58.3 ± 0.6
C[C@@H]1CO[C@]1(C)ON >> C/C(CO)=C(\C)ON  +0.8 ± 0.6  92.0 ± 0.6